Isomers, calculated energies in kcal/mol (electronic energies, gas phase; best shapes found; from a machine-learned potential, ±0.6 kcal/mol)

C[C@H]1C[C@](C)(O)CN1 < C[C@@H]1CN[C@@H](C)[C@@H]1O < CCCNC(C)C=O < C=C[C@H](O)[C@H](C)CN
0, 2, 10, 17